Substituent effects on [R]C=N with ethanol (addition), calculated (gas phase, no zero-point energy; relative to separate molecules; lowest routes found; machine-learned potential)

R = trifluoromethyl: CCO.N=CC(F)(F)F → CCOC(N)C(F)(F)F

barrier, kcal/mol
CCO.N=CCc1ccccc1 → CCOC(N)Cc1ccccc1: 37.3 ± 0.8
CCO.N=CCN → CCOC(N)CN: 37.9 ± 0.5
C=C(C)C=N.CCO → C=C(C)C(N)OCC: 39.4 ± 0.6
C=N.CCO → CCOCN: 40.0 ± 0.3
CCO.N=CCO → CCOC(N)CO: 40.1 ± 0.5
CCO.N=Cc1ccc(N)cc1 → CCOC(N)c1ccc(N)cc1: 41.0 ± 0.8
CCO.N=CC1CO1 → CCO[C@@H](N)[C@@H]1CO1: 41.3 ± 0.6
CCO.N#CC=N → CCOC(N)C#N: 41.7 ± 0.5
CCO.N=CCC(=O)O → CCOC(N)CC(=O)O: 42.4 ± 0.6
CCO.CP(C)C=N → CCOC(N)P(C)C: 42.6 ± 0.6
CCO.N=CC(F)F → CCOC(N)C(F)F: 42.9 ± 0.6
CCO.N=CC(F)(F)F → CCOC(N)C(F)(F)F: 43.1 ± 0.6
CCO.N=CCl → CCOC(N)Cl: 43.9 ± 0.4